Calculated reaction energies (electronic energies, gas phase; relative to the pair in contact; products in contact; from a machine-learned potential, ±0.6 kcal/mol)

reaction, reaction energy (kcal/mol)
ClCc1ccc[nH]1.[C-]#N>>C#N.ClCc1ccc[n-]1  +3.8
ClCc1ccc[nH]1.[C-]#N>>N#CCc1ccc[nH]1.[Cl-]  -36.9
ClCc1ccc[nH]1.[C-]#N>>N#CC1C=C(CCl)N[CH-]1  +60.5
CC(=O)[O-].COC(=O)c1ccc[nH]1>>CC(=O)O.CO/C([O-])=C1/C=CC=N1  -0.2
FCc1ccc[nH]1.[NH4+]>>C=C1C=CC=[NH+]1.F.N  -5.0
[Br-].c1ccc(Cc2ccc[nH]2)cc1>>C1=NC(Cc2ccccc2)=CC1.[Br-]  +26.5